Loss of hydrogen cyanide, calculated (gas phase, electronic energies; products apart; closed-shell steps only)

(barrier, reaction energy; kcal/mol)
C=NOC(=C)C(C)CC>>C#N.CCC(C)C(C)=O  27.0 ± 0.7  -38.9 ± 0.6
C=NN/C(=C/N)CC>>C#N.CCC(=N)CN  32.6 ± 0.6  -17.0 ± 0.6
N=CC1CC(Cl)=CC(=O)C1=O>>C#N.O=C1C=C(Cl)CC=C1O  35.0 ± 0.8  1.9 ± 0.8
C=NP(C)/C=C(\C)SC>>C#N.C/P=C/C(C)SC  46.3 ± 0.6  14.6 ± 0.6
C=N/[NH+]=[Si-]/N>>C#N.N[Si-]=[NH2+]  71.1 ± 0.3  -17.6 ± 0.3
C=NC(=N)C(C)=N>>C#N.CC(=N)C=N  91.6 ± 0.5  7.0 ± 0.5